Calculated barriers for different R in [R]C1CN=NN1 (gas phase, no zero-point energy; closed-shell steps only; lowest routes found; ±0.6 kcal/mol)

R = isopropyl: CC(C)C1CN=NN1 → CC(C)C/C=N\N=N

barrier, reaction energy (kcal/mol)
silyl: 82.6, 13.3
2-furyl: 83.6, 18.3
isopropyl: 85.2, 18.6
methoxymethyl: 87.5, 19.8
methyl: 88.6, 19.6
trifluoromethoxy: 99.6, 25.1